Calculated reactions (gas phase, electronic energies; relative to separate molecules; ±0.8 kcal/mol)

reactant: C=N[Si:2]1(C)C[O:3]1.NSC1([OH:1])CC1
product: C=N[Si:2](C)(C[OH:3])[O:1]C1(SN)CC1
bonds: broken O1–H4, Si2–O3; formed O1–Si2, H4–O3
reaction energy: -42 kcal/mol
barrier: 13 kcal/mol

reactant: C=N[Si]1(C)[CH2:2][O:3]1.NSC1([OH:1])CC1
product: C=N[Si](C)([CH2:2][O:1]C1(SN)CC1)[OH:3]
bonds: broken O1–H4, C2–O3; formed O1–C2, H4–O3
reaction energy: -47 kcal/mol
barrier: 29 kcal/mol